Calculated reactions (electronic energies, gas phase)

C/C(S)=N\C(C)/C=C\N
→ CC(=S)NC(C)/C=C\N: activation energy 27.5 ± 0.6 kcal/mol  ([1,3] hydrogen shift)

---

NCO/C(=C\S)CO
→ C=N.O=C(CO)CS: activation energy 31.1 ± 0.6 kcal/mol
→ NCS/C=C(\O)CO: activation energy 35.6 ± 0.6 kcal/mol

---

C[C@@H]1CN=N[C@H](Cl)[C@H]1N(C)S
→ C[C@@H]1C=NN=C[C@H]1N(C)S.Cl: activation energy 44.5 ± 0.8 kcal/mol  (loss of hydrogen chloride)
→ C[C@@H]1C[C@H](Cl)[C@H]1N(C)S.N#N: activation energy 48.2 ± 2.1 kcal/mol  (loss of nitrogen)
→ C/C=C/N(C)S.C=N/N=C\Cl: activation energy 56.5 ± 0.8 kcal/mol  (retro-[4+2] cycloaddition)
→ C=N[C@H]1[C@H](C)CN=N[C@@H]1Cl.S: activation energy 63.4 ± 2.1 kcal/mol  (loss of hydrogen sulfide)
→ C=C[C@@H]([C@@H](Cl)NN=C)N(C)S: activation energy 71.1 ± 0.8 kcal/mol